Substituent effects on [R]C1=CC(=O)C=CC1=O with hydrogen fluoride (addition), calculated (electronic energies, gas phase; relative to separate molecules; lowest routes found; machine-learned potential, ±0.8 kcal/mol)

R = fluoromethyl: F.O=C1C=CC(=O)C(CF)=C1 → O=C1C=CC(O)(F)C=C1CF

R,barrier / kcal/mol,reaction energy / kcal/mol
isopropyl,36,-2
cyclopropyl,36,-1
trimethylsilyl,36,-3
dimethylphosphino,37,-3
chloromethyl,37,-3
fluoromethyl,39,-3
methylthio,39,1